Calculated reaction path (electronic energies, gas phase; machine-learned potential, ±0.03 eV)

CC1=NOCC(N)(S)O1 → C/C(O)=N/OCC(N)=S

Start (Å)
C -2.10 1.24 0.83
C -0.74 0.69 0.62
N 0.21 1.06 1.39
O 1.48 0.51 1.13
C 1.65 0.18 -0.24
C 0.60 -0.83 -0.62
N 0.77 -2.02 0.13
S 0.67 -1.30 -2.37
O -0.68 -0.19 -0.42
H -2.08 1.98 1.62
H -2.46 1.70 -0.09
H -2.79 0.44 1.09
H 2.64 -0.24 -0.34
H 1.55 1.07 -0.86
H -0.03 -2.64 0.03
H 0.91 -1.80 1.11
H 0.16 -0.15 -2.82

Saddle point (Å), 1.37 eV above the start
C -2.08 1.78 0.36
C -0.92 0.84 0.46
N 0.03 1.19 1.28
O 1.13 0.25 1.28
C 1.60 -0.00 -0.01
C 1.00 -1.26 -0.59
N 1.06 -2.33 0.16
S 0.48 -1.35 -2.24
O -0.94 -0.25 -0.25
H -1.94 2.62 1.03
H -2.16 2.15 -0.67
H -2.99 1.25 0.60
H 2.68 -0.17 0.06
H 1.42 0.83 -0.69
H 0.63 -3.18 -0.14
H 1.29 -2.21 1.14
H -0.55 -0.48 -1.58

Product (Å), -0.39 eV from the start
C -1.60 2.31 1.64
C -1.23 1.09 0.89
N -0.03 0.92 0.46
O 0.05 -0.35 -0.18
C 1.08 -0.29 -1.16
C 1.61 -1.68 -1.43
N 1.40 -2.55 -0.45
S 2.42 -2.00 -2.82
O -2.23 0.21 0.70
H -0.73 2.94 1.75
H -2.38 2.85 1.10
H -1.99 2.04 2.62
H 1.90 0.33 -0.78
H 0.72 0.15 -2.09
H 1.74 -3.49 -0.55
H 0.88 -2.28 0.37
H -1.86 -0.50 0.15

Changing bonds at start, saddle and product (Å; atoms numbered as listed): C6–O9 1.45, 2.20, 4.77; S8–H17 1.34, 1.50, 5.42; O9–H17 2.54, 1.40, 0.97


NCCN(C=O)CC1CO1 → CC(=O)CN(C=O)CCN

Start (Å)
C 1.19 0.93 -0.63
N -0.17 0.52 -0.88
C -1.16 1.42 -1.09
O -2.31 1.14 -1.33
C -0.50 -0.90 -1.00
C 1.66 0.58 0.76
C 1.52 1.53 1.85
O 2.79 1.32 1.22
C -1.17 -1.46 0.25
N -1.50 -2.86 0.00
H 1.26 2.01 -0.75
H 1.85 0.47 -1.36
H -0.80 2.46 -1.02
H 0.42 -1.45 -1.20
H -1.17 -1.02 -1.84
H 1.70 -0.48 1.00
H 1.46 1.18 2.87
H 1.07 2.50 1.66
H -0.48 -1.41 1.09
H -2.03 -0.83 0.49
H -1.81 -3.30 0.86
H -2.27 -2.93 -0.65

Saddle point (Å), 2.66 eV above the start
C 1.15 1.03 -0.78
N -0.18 0.50 -0.94
C -1.25 1.33 -1.09
O -2.39 0.94 -1.21
C -0.41 -0.93 -0.93
C 1.74 0.90 0.64
C 0.93 1.54 1.71
O 3.04 1.21 0.72
C -0.94 -1.44 0.40
N -1.24 -2.86 0.26
H 1.15 2.09 -1.05
H 1.85 0.52 -1.46
H -0.97 2.39 -1.11
H 0.53 -1.43 -1.17
H -1.13 -1.16 -1.71
H 1.71 -0.17 0.93
H 0.14 0.99 2.20
H 1.35 2.40 2.21
H -0.18 -1.34 1.18
H -1.80 -0.83 0.69
H -1.48 -3.27 1.16
H -2.05 -2.99 -0.33

Product (Å), -1.21 eV from the start
C 0.86 1.28 -0.81
N -0.35 0.50 -0.94
C -1.57 1.08 -0.96
O -2.63 0.48 -1.01
C -0.25 -0.95 -1.05
C 1.49 1.19 0.58
C 0.61 1.55 1.75
O 2.65 0.86 0.70
C -0.34 -1.66 0.29
N -0.30 -3.10 0.06
H 0.60 2.33 -0.99
H 1.60 0.97 -1.54
H -1.52 2.18 -0.92
H 0.69 -1.20 -1.54
H -1.07 -1.28 -1.69
H -0.23 0.86 1.82
H 0.20 2.55 1.61
H 1.20 1.52 2.67
H 0.53 -1.40 0.91
H -1.24 -1.31 0.81
H -0.19 -3.60 0.92
H -1.18 -3.41 -0.35

Changing bonds at start, saddle and product (Å; atoms numbered as listed): C6–H16 1.08, 1.12, 2.14; C7–O8 1.43, 2.35, 2.39; C7–H16 2.19, 2.04, 1.09